Lowest calculated barriers found (gas phase, electronic energies; products apart; closed-shell steps only; from a machine-learned potential, ±0.6 kcal/mol)

Reactions of C=CC1=NC[C@@H]([C@@](C)(F)S)O1

| product | barrier (kcal/mol) | reaction energy (kcal/mol) | kind |
|---|---|---|---|
| C=CC1=NCC(C(C)=S)O1.F | 44 | +13 | loss of hydrogen fluoride |
| C=CC(=O)/N=C\CC(C)(F)S | 79 | +6 |  |
| C=CC1=NCCO1.CC(F)=S | 81 | +20 |  |
| C=C=C=NC[C@H](O)[C@@](C)(F)S | 84 | +47 |  |
| C=CC(=O)N/C=C\C(C)(F)S | 91 | -4 |  |

---

Reactions of C=NC(C)P(C)CN

| product | barrier (kcal/mol) | reaction energy (kcal/mol) | kind |
|---|---|---|---|
| C/C=N/C.C/P=C/N | 37 | +17 |  |
| C/C=N/C.C/P=C\N | 41 | +14 |  |
| C/C=N/C.C=PCN | 43 | +27 |  |
| CC1NCNCP1C | 54 | -12 |  |
| C=CP(C)CN.C=N | 71 | +23 |  |

---

Reactions of C/C=C(\C)OCF

| product | barrier (kcal/mol) | reaction energy (kcal/mol) | kind |
|---|---|---|---|
| C=C=CC.OCF | 81 | +32 |  |
| CC#CC.OCF | 81 | +28 |  |
| C/C=C\C.O=CF | 91 | -2 |  |